Isomers, calculated energies in kcal/mol (electronic energies, gas phase; best shapes found)

C=C1OCC(C)(C)C1C < C=CC(C)C(C)(C)C=O < C=CC(=C)OCC(C)C < C=C(C)CO/C(C)=C/C < C=C=C(C)C(C)(C)CO < C#CC(C)C(C)(C)CO
0.0, 7.8 ± 0.4, 17.8 ± 0.4, 19.9 ± 0.4, 28.2 ± 0.4, 29.6 ± 0.4

C=C1C=CCS1 < C=C/C=C1/CS1 < C1=CC2(C1)CS2
0.0, 26.1 ± 0.4, 31.0 ± 0.4

CC(CN)c1ccncc1 < C[C@H]1CN[C@@H]2CN=CC=C12 < C[C@H]1CN[C@]12C=CN=CC2 < CC(CN)C1=C=CN=CC1
0.0, 21.6 ± 0.7, 40.7 ± 0.7, 74.4 ± 0.7

N=C(C=O)C(=N)C(=O)F < O=CC1=C(C(=O)F)NN1 < O=C(F)C1=NN/C1=C\O < O=C(F)C1N=[NH+]/C1=C/[O-] < O=CC1N=[NH+]/C1=C(\[O-])F < [O-]/C=C1[NH+]=NC\1=C(/O)F
0.0, 29.8 ± 0.6, 35.6 ± 0.6, 47.3 ± 0.7, 48.0 ± 0.7, 60.0 ± 0.7